Calculated reactions, lowest barriers found (gas phase, no zero-point energy; relative to separate molecules; products apart, ions in contact; machine-learned potential, ±3 kJ/mol)

reaction, barrier, reaction energy (kJ/mol)
C/N=C\N(C)P.ONC(S)PCl>>CN/C=[N+](/C)P.ONC([S-])PCl,8,-7
C/N=C\N(C)P.ONC(S)PCl>>CN[C@H](ON[C@@H](S)PCl)N(C)P,100,-65
C=CC(=O)OC(=N)CC>>C=CC(=O)O.CCC#N,91,2
C=CC(=O)OC(=N)CC>>C=C=C=O.CCC(N)=O,287,145
C=CC(=O)OC(=N)CC>>C=CC(=O)O/C(N)=C\C,292,28